Easiest calculated reactions found for C#CS(C)=O, by partner (electronic energies, gas phase; relative to the pair in contact; products in contact; ±0.5 kcal/mol)

barrier and reaction energy in kcal/mol
acetaldehyde enolate → C=CO.[C-]#CS(C)=O   0.9   -2.6
methoxide → [CH-]=C(OC)S(C)=O   1.3   -24.5
cyanide → C#N.[C-]#CS(C)=O   6.2   2.5
nitrite → CS([O-])=C=CON=O   10.9   0.4
chloride → CS([O-])=C=CCl   19.8   12.2